Addition: 15 computed examples (electronic energies, gas phase; relative to separate molecules; closed-shell steps only; machine-learned potential)

(barrier, reaction energy; kcal/mol)
O=Cc1ccc[nH]1.S → OC(S)c1ccc[nH]1: 33.5 ± 0.6, -3.3 ± 0.6
C=CO.Oc1ccc[nH]1 → C=C(O)C1(O)C=CCN1: 56.3 ± 0.7, -7.4 ± 0.6
CO.O=C(O)c1ccc[nH]1 → COC1(C(=O)O)CC=CN1: 58.6 ± 0.7, 11.2 ± 0.7
CN(C)c1ccc[nH]1.O=[O+][O-] → CN(C)C1(OOO)C=CC=N1: -5.2 ± 2.1, -31.5 ± 2.1
B/C(O)=C/C=C.C#CC(=O)F → B/C(=C/C=C)OC=C=C(O)F: 37.6 ± 0.8, 6.8 ± 0.8
FC(F)c1ccc[nH]1.c1ccoc1 → FC(F)[C@]1([C@@H]2CC=CO2)C=CC=N1: 57.0 ± 0.9, 9.4 ± 0.9
C=[N+](C)[O-].c1c[nH]c(-c2cccs2)c1 → CN(O)Cn1cccc1-c1cccs1: 19.8 ± 1.0, -19.6 ± 1.0
COC(=O)c1ccc[nH]1.O=CO → COC(=O)[C@H]1C=C[C@H](C(=O)O)N1: 56.3 ± 0.8, 6.5 ± 0.8
C=C/C=C/OC.Cc1ccc[nH]1 → C=C=C[C@H](OC)[C@@]1(C)CC=CN1: 56.6 ± 0.8, 16.3 ± 0.8
CC(=O)c1ccc[nH]1.Cl → CC(=O)[C@H]1C=C[C@H](Cl)N1: 33.2 ± 0.6, 13.9 ± 0.6
Br.COC(=O)c1ccc[nH]1 → COC(O)(Br)c1ccc[nH]1: 15.6 ± 0.7, 10.7 ± 0.7
B.NCc1ccc[nH]1 → BC1(CN)CC=CN1: 7.9 ± 0.6, -6.5 ± 0.6
Brc1ccc[nH]1.c1ccoc1 → BrC1(c2ccco2)C=CCN1: 54.2 ± 0.8, -7.1 ± 0.8
Cl.OCCc1ccc[nH]1 → OCCC1=CCC(Cl)N1: 17.6 ± 0.6, 1.0 ± 0.6
N#Cc1ccc[nH]1.O → N#CC1(O)CC=CN1: 66.0 ± 0.6, 13.4 ± 0.6